Calculated reaction energies (gas phase, no zero-point energy; products apart; machine-learned potential, ±2 kJ/mol)

From C#CCC/C=N/O
1. C=C=CN(O)C=C; reaction energy 74 kJ/mol  ([3,3] sigmatropic shift)
2. C#CCCC#N.O; reaction energy -132 kJ/mol  (loss of water)
3. C=C=C.C=C=NO; reaction energy 165 kJ/mol